Lowest calculated barriers found (gas phase, electronic energies; reactants and products apart; closed-shell steps only; machine-learned potential)

Start: O=C1CSNS1.SCC1C[SiH2]1
- O=C1CS[NH+]([S-])[SiH2]C(CS)C1: barrier 131 ± 3 kJ/mol, ΔE = -129 ± 3 kJ/mol
- O=C1CSNS[SiH2]C(CS)C1: barrier 179 ± 3 kJ/mol, ΔE = -193 ± 3 kJ/mol
- O=C1CSN([Si@H]2C[C@H]2CS)S1.[H][H]: barrier 183 ± 3 kJ/mol, ΔE = -28 ± 3 kJ/mol
- O[C@]1(SC[C@@H]2C[SiH2]2)CSNS1: barrier 203 ± 3 kJ/mol, ΔE = -21 ± 3 kJ/mol

Start: CC1=CC2C1=NN2C#CCl
- C/C(C#N)=C/C=N/C#CCl: barrier 59 ± 9 kJ/mol, ΔE = -384 ± 3 kJ/mol
- CC1=CC=C1/N=N/C#CCl: barrier 77 ± 3 kJ/mol, ΔE = -43 ± 3 kJ/mol
- CC1=C=NN(C#CCl)C=C1: barrier 133 ± 3 kJ/mol, ΔE = -120 ± 3 kJ/mol
- CC1=C2N=[N+]3[C-]=C(Cl)[C@H]1[C@H]23: barrier 172 ± 3 kJ/mol, ΔE = 153 ± 9 kJ/mol
- CC1=C2N=N[C@H]2[C@H]1C#CCl: barrier 228 ± 4 kJ/mol, ΔE = -8 ± 3 kJ/mol

Start: CCC(=O)N(C)O
- C=NC(=O)CC.O: barrier 287 ± 2 kJ/mol, ΔE = -58 ± 2 kJ/mol
- C/C=C(\O)N(C)O: barrier 296 ± 2 kJ/mol, ΔE = 96 ± 2 kJ/mol
- C/C=C(\[O-])[NH+](C)O: barrier 301 ± 2 kJ/mol, ΔE = 136 ± 2 kJ/mol
- CC/C(=N\O)OC: barrier 301 ± 2 kJ/mol, ΔE = 56 ± 2 kJ/mol

Start: CNNCCS.ClC1C=CO1
- CNNCCS/C=C\C(O)Cl: barrier 268 ± 4 kJ/mol, ΔE = -172 ± 3 kJ/mol

Start: COC[C@H](C)[C@](C)(N)CO
- C=C(CO)C(C)COC.N: barrier 346 ± 3 kJ/mol, ΔE = 76 ± 3 kJ/mol
- C.C[C@@H](C=O)[C@](C)(N)CO: barrier 384 ± 9 kJ/mol, ΔE = -4 ± 3 kJ/mol
- C.COCC(C)/C(N)=C/O: barrier 446 ± 3 kJ/mol, ΔE = 67 ± 3 kJ/mol
- C=C(N)CO.CCCOC: barrier 459 ± 3 kJ/mol, ΔE = 90 ± 3 kJ/mol

Start: C/C(=C\C(=O)CN)CN
- CC1(CC(=O)CN)CN1: barrier 260 ± 3 kJ/mol, ΔE = 39 ± 3 kJ/mol
- C=C(C=C=O)CN.CN: barrier 340 ± 3 kJ/mol, ΔE = 116 ± 3 kJ/mol